Computed reactions, easiest found (electronic energies, gas phase; relative to the pair in contact; products in contact; ±0.7 kcal/mol)

Start: OCC/C=C\CCl.[CH2-]C#N
1. C=CC(CC#N)CCO.[Cl-]; barrier 11.9 kcal/mol, energy change -47.7 kcal/mol
2. N#CCC/C=C\CCO.[Cl-]; barrier 11.9 kcal/mol, energy change -46.4 kcal/mol
3. CC#N.OCC/[C-]=C\CCl; barrier 27.9 kcal/mol, energy change +20.1 kcal/mol
4. CC#N.O[CH-]C/C=C\CCl; barrier 35.4 kcal/mol, energy change +34.9 kcal/mol
5. C#C[N-]C(CCl)CCCO; barrier 52.8 kcal/mol, energy change +10.4 kcal/mol

Start: FC(F)(F)/C=C/CCl.[CH2-]C#N
1. N#CCC/C=C/C(F)(F)F.[Cl-]; barrier 2.4 kcal/mol, energy change -58.2 kcal/mol
2. C=CC(CC#N)C(F)(F)F.[Cl-]; barrier 2.9 kcal/mol, energy change -52.7 kcal/mol
3. CC#N.FC(F)(F)/C=C/[CH-]Cl; barrier 7.3 kcal/mol, energy change -11.6 kcal/mol
4. CC#N.FC(F)(F)/[C-]=C/CCl; barrier 9.0 kcal/mol, energy change 0.0 kcal/mol